Loss of hydrogen sulfide: 6 computed examples (gas phase, electronic energies; products apart; closed-shell steps only; machine-learned potential, ±0.6 kcal/mol)

(barrier, reaction energy; kcal/mol)
CC([SiH3])/C(O)=N/N(C)S → C/N=N/C(=O)C(C)[SiH3].S: 32, 9
C=C(C)C(F)(S)CC=O → C=C(C)/C(F)=C/C=O.S: 62, 13
C[C@H]1CN[C@H](C)C(C(=N)S)=N1 → C[C@H]1CN[C@H](C)C(C#N)=N1.S: 63, 12
C[C@]1(S)CCC[C@@H]1Cl → CC1=CCCC1Cl.S: 66, 17
C[C@H](O)[C@](C)([SiH3])CCS → C=C[C@@](C)([SiH3])[C@H](C)O.S: 74, 19
C=C(S)CC1(C)CC1 → C=C=CC1(C)CC1.S: 87, 34